Loss of carbon monoxide, calculated (electronic energies, gas phase; products apart; closed-shell steps only; machine-learned potential)

barrier, reaction energy in kcal/mol
C=C1BC(=O)OCC1C | C=C1BOCC1C.[C-]#[O+] | 9.2 ± 0.6 | -24.2 ± 0.6
O=C1OC=CC(Cl)C1=O | O=C1OC=CC1Cl.[C-]#[O+] | 43.0 ± 0.6 | -2.9 ± 0.6
C=C1BC(=O)OCC1C | C=C(C)C(=C)BO.[C-]#[O+] | 68.9 ± 0.7 | -21.6 ± 0.6
NOCNCCC(=O)C=O | NOCNCC[C]O.[C-]#[O+] | 69.6 ± 0.7 | +52.6 ± 0.7
CC(C)(O)C#CC=O | C#CC(C)(C)O.[C-]#[O+] | 82.4 ± 0.3 | -0.4 ± 0.3
CC(O)([SiH3])CCNC=O | CC(O)([SiH3])CCN.[C-]#[O+] | 87.3 ± 0.6 | +17.7 ± 0.6